Isomers, calculated energies in kcal/mol (gas phase, electronic energies; best shapes found; ±0.5 kcal/mol)

isomer,energy
CCC1CC(=[NH2+])C([S-])=C(Cl)C1,0
CC[C@H]1C=C(Cl)C(=S)[C@@H](N)C1,0
CCC(C)/C=C(/Cl)C(=S)C=N,22
CC[C@@H]1C[C@@H]2[NH2+][C@H]1C(Cl)=C2[S-],27

isomer,energy
C[C@H]1CC[C@](C)(C=O)C1,0
C[C@H]1CC[C@@](C)(C=O)C1,0
CC1=CCC(CO)CC1,6
C=C(C)CCC(C)C=O,16
CC1=COCC(C)CC1,16
C=CCC/C(C)=C\OC,38

isomer,energy
NC1CCC(=O)O1,0
N=CCCC(=O)O,8
O=C1CCCNO1,43
C=NOC(=O)CC,50
OC12CCCN1O2,56
O=C=CCCNO,73

isomer,energy
C/C(N)=C\C(C)(Cl)C(=N)Cl,0
CC(=N)/C=C(/C)C(N)(Cl)Cl,5
CC(N)=C=C(C)C(N)(Cl)Cl,17